[1,4] hydrogen shift: 6 computed examples (electronic energies, gas phase; closed-shell steps only; machine-learned potential)

(barrier, reaction energy; kJ/mol)
O=C(NO)C(F)=S | [O-]/C(=N\O)C(F)=[SH+] | 152 ± 2 | 133 ± 9
C/N=C\CC#CN(C)[SiH3] | C/N=C\C/C=[C-]/[N+](C)=[SiH2] | 187 ± 3 | 116 ± 9
C=CC(C)C(=O)C(C)=S | C=C/C(C)=C(/[O-])C(C)=[SH+] | 203 ± 9 | 145 ± 9
S=CCOC#CCl | [S-]/C=C/[O+]=C=CCl | 222 ± 2 | 65 ± 9
NOC1(C(=O)O)C=N1 | [NH-]OC1(C(=O)O)C=[NH+]1 | 251 ± 9 | 234 ± 9
C/C(N)=C(O)/C=C(/N)Cl | C/C([NH-])=C(\O)CC(=[NH2+])Cl | 260 ± 9 | 192 ± 9